Isomers, calculated energies in kcal/mol (gas phase, no zero-point energy; best shapes found; machine-learned potential, ±0.6 kcal/mol)

isomer,energy
N=C=CC(=O)O,0.0
NC(O)=C=C=O,11.2
NC#CC(=O)O,16.5
N=C=C=C(O)O,34.1

isomer,energy
O/C=C1/CCCN1,0.0
C/C=C(/C=O)NC,2.2
CC/C(C=O)=N/C,7.5
C=N/C(=C\O)CC,7.5

isomer,energy
CC(=O)COC(C)=S,0.0
C=C(C)OSC(C)=O,18.1
C=C1OC(C)(C)OS1,21.6
CC(=S)OC1(C)CO1,23.7
C=C(C)OSC(=C)O,36.6

isomer,energy
F[B-](F)(F)[NH2+]C1CCCC1,0.0
C=CCCC[NH2+][B-](F)(F)F,16.1
F[B-](F)(F)[NH2+]CC1CCC1,18.8

isomer,energy
C=C(C(=O)CN)C(=S)C=O,0.0
C=C(C(=S)C=O)/C(O)=N/C,1.3
C=C(C(=S)C=O)C1(O)CN1,18.9
C/C(=C1/SC1=O)C1(O)CN1,22.2
C=[NH+][C-](O)C(=C)C(=S)C=O,36.9

isomer,energy
CC1(C)CCN=CN1,0.0
CC/N=C\N=C(C)C,18.8
CC1(C)CCN[C]N1,23.1

isomer,energy
N=C1CSSC=CC1N,0.0
NC1=CSSC=CC1N,0.2
N/C(C=S)=C(N)/C=C\S,3.8
NC1=CSSC[C@H]2N[C@@H]12,9.3
NC(=C/S)/C(N)=C\C=S,10.4
N[C@]12CSSC=C[C@H]1N2,14.5
N[C@H]1[C@H](C=S)[C@@]1(N)C=S,25.8
NC(=C=S)C(N)CC=S,27.8

isomer,energy
NCC1(Cl)PN1S,0.0
NCC1(Cl)P[NH+]1[S-],13.8
NC/C(Cl)=[N+](\[PH-])S,18.0

isomer,energy
C#CC(C)(/C=N/N)NC,0.0
C#CC(C)(/C=N\N)NC,1.1
C#C[C@]1(NC)C[C@H]1NN,16.1

isomer,energy
C=CC=C=C(P)C(=O)F,0.0
FC1=C(P)C2=CC2CO1,39.7
FC1OCC2=CC2=C1P,51.8
F[C@]12OC[C@@H]3C(=C1P)[C@@H]32,69.0